Calculated barriers (electronic energies, gas phase; closed-shell steps only; machine-learned potential)

CO/N=C(\C)OCN
  C=N.CONC(C)=O   barrier 30.4 ± 0.6 kcal/mol
  C=N.CO/N=C(\C)O   barrier 47.1 ± 0.6 kcal/mol
  CONC1(C)NCO1   barrier 71.7 ± 0.6 kcal/mol
  C.C=C(N=O)OCN   barrier 84.5 ± 2.1 kcal/mol  (loss of methane)
COC/C(C)=C(/C)ON
  C=C(C)C(C)ON.C=O   barrier 48.4 ± 0.7 kcal/mol  (loss of formaldehyde)
CN[C@@H]1BCC[C@]1(C)N
  C[N+]1=CC(C)(N)CC[BH2-]1   barrier 39.5 ± 0.7 kcal/mol
C=NCC1=C(CN)C1
  CN1CC12C/C2=C/N   barrier 46.0 ± 0.6 kcal/mol
  C=C1CN2CC12CN   barrier 46.0 ± 2.1 kcal/mol
  C=[NH+][CH-]C1=C(CN)C1   barrier 47.3 ± 0.6 kcal/mol
  CN1CC12C=C2CN   barrier 63.0 ± 0.6 kcal/mol
  C=NCC1=CC1=C.N   barrier 74.9 ± 2.1 kcal/mol  (loss of ammonia)
C[C@@H]1SC[C@H]2C[C@@H]21
  C/C=C\CC1CS1   barrier 28.5 ± 2.1 kcal/mol
C/N=C1/CC(C)=CC1Cl
  C/N=C1\C=CC(C)=C1.Cl   barrier 40.5 ± 0.6 kcal/mol  (loss of hydrogen chloride)
  CNC1=CC(C)=CC1Cl   barrier 71.1 ± 0.6 kcal/mol  ([1,3] hydrogen shift)
  CC1=C[C@@H](Cl)[C@H]2[C@@H]1N2C   barrier 71.4 ± 2.1 kcal/mol
  CC1=C[C@@]2(Cl)[C@@H](C1)N2C   barrier 72.5 ± 2.1 kcal/mol
C[C@@]1(S)/C(=C\CO)[C@H]1Cl
  CC(=S)/C(=C\CO)CCl   barrier 40.1 ± 2.1 kcal/mol
  CC(S)C(/C=C\O)=C/Cl   barrier 50.8 ± 2.1 kcal/mol
  CC(=S)/C(=C\Cl)CCO   barrier 55.5 ± 2.1 kcal/mol
  CC1(S)C=C1/C=C\O.Cl   barrier 69.5 ± 0.6 kcal/mol  (loss of hydrogen chloride)
  C=C=C1[C@@H](Cl)[C@]1(C)S.O   barrier 77.5 ± 0.6 kcal/mol  (loss of water)
B[C@@]1(OC)N[C@@H](P)C=NO1
  B/C(=N\C(P)CN=O)OC   barrier 59.2 ± 0.8 kcal/mol